Hydrogen shift, calculated (gas phase, no zero-point energy; closed-shell steps only)

(barrier, reaction energy; kJ/mol)
O=C1CC(=O)ON1>>O=C1C=C([O-])O[NH2+]1  284 ± 2  81 ± 2
CN1CNC[SiH2]1>>CN1C[NH2+]C[SiH-]1  278 ± 2  188 ± 2
CN1CNC[SiH2]1>>C[NH+]1CN[CH-][SiH2]1  321 ± 2  222 ± 2
C1=C2O[SiH2]CC12>>C1[SiH-][O+]=C2CC12  191 ± 2  81 ± 9
C=C1OC(=C)C1Br>>C=C1[OH+]C([CH2-])=C1Br  385 ± 2  267 ± 2
C/C=C1\CNC(=S)C1CBr>>C/C=C1\C[NH2+]C([S-])=C1CBr  316 ± 3  101 ± 3
CCN(C)C12CN1N2>>CCN(C)C12[CH-]N1[NH2+]2  273 ± 3  242 ± 3
O=C1C(=S)CN2CC12>>[O-][C@@H]1C(=S)C=[N+]2C[C@@H]12  325 ± 2  264 ± 9
CC1CCN=C(Br)C1=O>>CC1=C([O-])C(Br)=[NH+]CC1  393 ± 9  128 ± 3
C#CC1=C(Br)CC=CN1>>C#CC1=C(Br)[CH-]C=C[NH2+]1  228 ± 3  167 ± 3